Calculated relative energies of isomers, kcal/mol (electronic energies, gas phase; best shapes found; ±0.4 kcal/mol)

| isomer | energy |
|---|---|
| NC(=O)/C=C/[O-] | 0.0 |
| C=C([O-])NC=O | 8.3 |
| N=C([O-])CC=O | 9.2 |
| N=C(O)/C=C/[O-] | 11.6 |
| NC(=O)C[C-]=O | 34.7 |

| isomer | energy |
|---|---|
| C[C@@H]1N=C(Cl)[C@H]([C@H](C)O)N1 | 0.0 |
| C/C=N\C(Cl)=C(\N)C(C)O | 10.0 |
| C=C/N=C(/Cl)[C@@H](N)[C@H](C)O | 17.1 |